Calculated relative energies of isomers, eV (gas phase, electronic energies; best shapes found; ±0.018 eV)

| isomer | energy |
|---|---|
| C=C1[C@@H](C)C[C@]1(C)Br | 0.00 |
| CC1=C(CBr)C(C)C1 | 0.03 |
| C#C[C@@H](C)C[C@H](C)Br | 0.40 |

| isomer | energy |
|---|---|
| C/C=C/C[SiH2]F | 0.00 |
| C/C(F)=C/C[SiH3] | 2.09 |
| C=C([SiH3])C(C)F | 2.23 |
| C=CC(C)(F)[SiH3] | 2.44 |